Calculated relative energies of isomers, kJ/mol (gas phase, electronic energies; best shapes found; machine-learned potential, ±2 kJ/mol)

| isomer | energy |
|---|---|
| C[C@]1(N)CC[C@@H](S)O1 | 0 |
| C[C@]1(N)CC[C@H](S)O1 | 10 |
| N[C@H]1CC[C@@H](S)OC1 | 34 |
| C=C(N)CCC(O)S | 57 |

---

| isomer | energy |
|---|---|
| CC(=O)O[C@@H](C)C[C@H](C)C#N | 0 |
| C[C@H]1C[C@](C)(C#N)[C@@](C)(O)O1 | 24 |
| CC(=O)[C@@](C)(C#N)C[C@H](C)O | 49 |
| C=C(O)OC(C)CC(C)=C=N | 224 |

---

| isomer | energy |
|---|---|
| C/C(O)=C(\C)NC=O | 0 |
| C/C(O)=C(C)/N=C/O | 37 |
| C/C(=N/C=O)C(C)O | 46 |
| CC(=O)/C(C)=N\CO | 74 |
| C=C(O)/C(C)=N\CO | 110 |

---

| isomer | energy |
|---|---|
| C=C1C=C(Cl)N=C1C | 0 |
| CC1=C2CC2C(Cl)=N1 | 180 |
| CC1=NC(Cl)=C2CC12 | 183 |
| CC1=N[C@H](Cl)[C@H]2C=C12 | 238 |
| CC1=NC(Cl)C2=C1C2 | 276 |